[1,6] hydrogen shift, calculated (gas phase, no zero-point energy; closed-shell steps only; machine-learned potential)

(reaction energy; kcal/mol)
C/C=C\C(N)=C=S → C=C/C=C(/N)[C]S: 33.4 ± 0.5
C=C=C/C(S)=C(/F)OCC → C=C/C=C(/S)[C-](F)/[O+]=C\C: 32.1 ± 2.1
CCC1=C(C(F)=C=O)CC1 → C/C=C1\CC\C1=C(/F)[C]O: 31.8 ± 0.7
C=C1N(C=S)CC1(O)OCO → C=C1/[N+](=C\S)CC1([O-])OCO: 47.0 ± 0.8
CCC(C)(ON)SC#CN → CCC(C)(O[NH-])[S+]=C=CN: 41.5 ± 2.1